[1,5] shift of a group, calculated (gas phase, no zero-point energy; closed-shell steps only; from a machine-learned potential)

(barrier, reaction energy; eV)
CC1=CC(C)(S)C=C1 → CC1=CC(S)C(C)=C1: 1.30 ± 0.02, -0.10 ± 0.02
C=CO/C=C(/C)C=N → C=CN/C=C(/C)C=O: 1.47 ± 0.03, -0.86 ± 0.02
C/C(Br)=C/N=C1/CS1 → C=C1N=CC(C)(Br)S1: 1.71 ± 0.09, -1.07 ± 0.02
CC1=CC(C)(S)C=C1 → CC1=CC(C)C(S)=C1: 2.00 ± 0.02, -0.08 ± 0.02
O=C1N=COC1(F)Br → O=C/N=C1/OC1(F)Br: 2.15 ± 0.02, +1.68 ± 0.02
O=C1CC1c1cccs1 → O=C1C=C2C=CC(C1)S2: 2.92 ± 0.03, +1.07 ± 0.03
O=C1CC1c1ccc(Cl)cc1 → O=C1C=C2C=CC(Cl)(C=C2)C1: 2.99 ± 0.03, +1.66 ± 0.03
O=C1CC1c1ccccc1 → O=C1C=C2C=CC(C=C2)C1: 2.99 ± 0.02, +1.66 ± 0.02
CCN/C(C)=N\C(Br)=N\O → CCN(O)/C(Br)=N\C(C)=N: 3.16 ± 0.03, +0.31 ± 0.03
CC1=NOCC(=O)/C1=C\O → C/C(N=O)=C1\C(=O)CC1O: 4.57 ± 0.03, +1.68 ± 0.09